Loss of ethanol, calculated barrier (electronic energies, gas phase; closed-shell steps only; ±0.6 kcal/mol)

barrier in kcal/mol
- CCOC(F)N=C(C)C → C=C(C)/N=C/F.CCO: 56
- CCOC(C=O)(CC)CCBr → CC/C(C=O)=C\CBr.CCO: 67
- CCOC(C=O)(CC)CCBr → C/C=C(/C=O)CCBr.CCO: 69
- CCO[C@@H](C)[C@@H]1C[C@@H]1CO → C/C=C1\CC1CO.CCO: 75
- CCOC[SiH](O)C(C)C → CC(C)[Si](C)=O.CCO: 97